Computed reactions and their energies (electronic energies, gas phase; products apart; closed-shell steps only; from a machine-learned potential, ±0.7 kcal/mol)

**CCN(C(=O)O)C(C)(C)C**

| product | reaction energy (kcal/mol) |
|---|---|
| C=C.CC(C)(C)N=C(O)O | +38 |
| C=C(C)C.CCN=C(O)O | +35 |
| C=C(C)C.CCNC(=O)O | +15 |
| C.C=C(C)N(CC)C(=O)O | +18 |
| CC(C)(C)N(C=O)CCO | +21 |

* * *

**O=C(O)CN(S)C(=O)O**

| product | reaction energy (kcal/mol) |
|---|---|
| O=C(O)CNS.O=C=O | 0 |
| O=C1OC(O)(O)CN1S | +11 |
| O=C(O)N1CC(O)(O)S1 | +27 |
| O.O=C1CN(C(=O)O)S1 | +26 |
| O=C(O)N(S)C=C(O)O | +28 |

* * *

**O=C(O)CN(C(=O)O)c1ccco1**

| product | reaction energy (kcal/mol) |
|---|---|
| O=C(O)C/N=C1/CC=CO1.O=C=O | +4 |
| C=C(O)OC1C=CO/C1=N/C(=O)O | +41 |
| CN(C(=O)O)c1ccco1.O=C=O | -6 |